Calculated reactions (gas phase, no zero-point energy)

N#CC(=O)N=C=C1CO1
* [O-]C1=C=NC2(C#[N+]1)CO2, barrier 18 ± 1 kcal/mol
* C=C([O-])C#[N+]C(=O)C#N, barrier 28 ± 2 kcal/mol